Isomers by computed energy, kcal/mol (gas phase, electronic energies; best shapes found; from a machine-learned potential)

isomer,energy
C#CC[C@@H]1C(=O)NC(=O)[C@H]1C,0
C#CC[C@@H]1C(=O)N=C(O)[C@H]1C,16 ± 1
C#CCCC(C)C(=O)N=C=O,19 ± 1
C#CCC(CC)C(=O)N=C=O,21 ± 1
C#CCC(=C=O)C(C)C(N)=O,36 ± 1

---

isomer,energy
O=C1NC(=O)[C@@H](c2ccc(F)cc2)[C@H]1OC(F)(F)F,0
O=C=NC(=O)C(COC(F)(F)F)c1ccc(F)cc1,13 ± 1
O=C1NC2=C([C@H]1OC(F)(F)F)[C@@H]1C=CC(F)=C[C@H]1O2,62 ± 1

---

isomer,energy
CCN(C)C(=O)SC,0
CNCCC(=O)SC,10 ± 1
CSC1(O)CCN1C,31 ± 1

---

isomer,energy
O=C1NC(=O)[C@@H](OC(F)(F)F)[C@@H]1S,0
O=C=NC(=O)C(CS)OC(F)(F)F,14 ± 1
O=C1N[C@@]2(O)S[C@H]2[C@@H]1OC(F)(F)F,21 ± 1

---

isomer,energy
C=C1OC(C#N)=C(O)C1O,0
C=C1OC(=C=N)C(=O)C1O,16 ± 1
N=C1C/C(=C\O)OC1=C=O,18 ± 1
C=C(C=O)OC(=C=O)C=N,24 ± 1
C=C1O[C@@]2(C=N2)C(=O)[C@H]1O,27 ± 1
C=C1OC(C#[NH+])C([O-])=C1O,45 ± 2

---

isomer,energy
C=C=C1COC(C(C)Br)=N1,0
CC(Br)(C#N)CC#CCO,7 ± 1
C=C1C(CO)=N/C1=C(\C)Br,13 ± 1
C=CC1(CO)N=C1C(=C)Br,28 ± 1
CC(Br)=C=NC1=C(C)OC1,29 ± 1
C=C=C(CO)N=C=C(C)Br,36 ± 1